Loss of methanol, calculated (electronic energies, gas phase; products apart; closed-shell steps only; ±0.6 kcal/mol)

barrier, reaction energy in kcal/mol
C=CC(S)(NC)OC → C=CC(=S)NC.CO: 33, -5
CCN(C)C(N)OC → CCN(C)C=N.CO: 39, 8
CBNN(C)C(N)OC → CBNN(C)C=N.CO: 43, 10
CNSC(NC)OC → C/N=C/SNC.CO: 50, 11
C=CCN[C@H](OC)[C@H](C)N → C=CC/N=C\C(C)N.CO: 55, 19
COC(=O)C(N)(CN)OC → CO.COC(=O)C(=N)CN: 57, 16
CCCN(CN)OC → CC/C=N/CN.CO: 57, -18
CN[C@H](C)C[C@@](F)(NCl)OC → CNC(C)C/C(F)=N\Cl.CO: 58, 16
CCCN(CN)OC → CCC/N=C/N.CO: 59, -27
COC(=O)C(N)(CN)OC → CO.COC1(N)CNC1=O: 59, 28
COC1(C)CCCO1 → CC1=CCCO1.CO: 64, 21
CCC(F)=C=C(C)OC → CC#C/C(F)=C\C.CO: 70, 18